Calculated start, saddle point and product (gas phase, electronic energies; machine-learned potential, ±0.5 kcal/mol)

C[C@H](NO)[C@H](O)Cl → CC(C=O)NO.Cl (loss of hydrogen chloride)

Reactant (Å):
C -0.7 1.2 -0.9
C 0.2 0.1 -0.3
N -0.6 -1.2 -0.1
O -0.8 -1.7 -1.5
C 0.8 0.5 1.0
O 1.6 -0.6 1.5
Cl -0.5 0.8 2.3
H -1.6 1.3 -0.3
H -1.0 0.9 -1.9
H -0.1 2.1 -1.0
H 1.0 -0.1 -0.9
H -0.0 -1.8 0.3
H -1.7 -1.8 -1.5
H 1.3 1.4 0.9
H 1.9 -0.4 2.3

Transition state (Å), 35.2 kcal/mol above it:
C -0.8 1.1 -0.8
C 0.2 -0.0 -0.4
N -0.4 -1.3 -0.4
O -0.5 -1.8 -1.7
C 0.9 0.3 0.8
O 1.1 -0.5 1.7
Cl -0.0 1.6 2.9
H -1.6 1.1 -0.0
H -1.2 0.8 -1.8
H -0.3 2.0 -0.9
H 1.1 0.0 -1.2
H 0.3 -2.0 0.0
H -1.5 -2.0 -1.8
H 1.3 1.3 1.0
H 1.1 -0.0 2.6

Product (Å), at +5.2 kcal/mol:
C -0.9 0.9 -1.1
C 0.1 -0.0 -0.5
N -0.4 -1.4 -0.5
O -0.2 -1.9 -1.8
C 0.5 0.4 0.9
O 0.6 -0.4 1.8
Cl 1.4 1.6 4.0
H -1.8 0.9 -0.5
H -1.1 0.6 -2.1
H -0.5 2.0 -1.2
H 1.1 0.0 -1.1
H 0.2 -1.9 0.1
H -1.0 -2.3 -2.1
H 0.7 1.5 1.0
H 1.1 0.6 3.3

Bond lengths, start to saddle to product (Å; atoms in order): C5-Cl7 1.81, 2.59, 3.54; O6-H15 0.96, 1.02, 1.86; Cl7-H15 2.71, 2.02, 1.29